Calculated start, saddle point and product (electronic energies, gas phase; from a machine-learned potential, ±0.8 kcal/mol)

C=COC(/C=C/C=O)S(C)=O → C=CO/C=C/C(C=O)OSC ([2,3] sigmatropic shift)

Start (Å)
C 2.4 -0.1 -0.4
C 1.2 0.1 0.3
C -0.0 0.6 -0.3
O -0.9 0.9 0.7
C -2.0 1.7 0.3
C -3.0 1.9 1.1
C 3.5 -0.7 0.3
O 4.6 -0.9 -0.2
S -0.8 -0.7 -1.4
C -0.9 -2.0 -0.2
O 0.2 -1.0 -2.4
H 2.5 0.2 -1.4
H 1.2 -0.2 1.4
H 0.2 1.4 -1.0
H -1.9 2.2 -0.6
H -3.1 1.4 2.1
H -3.8 2.6 0.8
H 3.4 -0.9 1.4
H -1.4 -1.7 0.7
H -1.5 -2.8 -0.7
H 0.1 -2.4 -0.0

Saddle point (Å), 20 kcal/mol above the start
C 2.1 -0.2 -0.8
C 1.3 0.2 0.3
C 0.2 1.0 0.1
O -0.7 1.2 1.1
C -1.8 1.9 0.8
C -2.8 2.1 1.7
C 3.2 -1.2 -0.6
O 4.1 -1.3 -1.4
S -0.6 -0.9 -1.6
C -1.2 -2.0 -0.2
O 0.9 -1.4 -1.8
H 2.2 0.5 -1.6
H 1.4 -0.4 1.2
H 0.1 1.6 -0.7
H -1.7 2.4 -0.2
H -2.7 1.6 2.6
H -3.6 2.7 1.4
H 3.1 -1.8 0.3
H -2.2 -1.8 -0.1
H -1.0 -3.0 -0.5
H -0.7 -1.7 0.7

Product (Å), +5 kcal/mol from the start
C 1.4 -0.7 -1.1
C 0.9 -0.3 0.2
C 0.2 0.8 0.3
O -0.4 1.2 1.4
C -1.1 2.4 1.4
C -1.6 2.9 2.6
C 2.9 -1.1 -1.0
O 3.8 -0.2 -1.1
S -0.7 -1.8 -2.2
C -1.6 -2.3 -0.8
O 0.9 -1.9 -1.6
H 1.3 0.1 -1.9
H 1.0 -0.9 1.0
H 0.0 1.5 -0.6
H -1.1 2.9 0.5
H -1.5 2.3 3.5
H -2.1 3.8 2.5
H 3.1 -2.1 -0.7
H -2.7 -2.3 -1.1
H -1.3 -3.3 -0.5
H -1.6 -1.6 0.0

Bond lengths, start to saddle to product (Å; atoms in order): C3–S9 1.87, 2.67, 3.71; C1–O11 3.12, 1.94, 1.44